Computed activation energies (gas phase, electronic energies; relative to separate molecules; closed-shell steps only)

**CC#C[C@]12C[C@H](C1)S2**

| product | barrier (kJ/mol) |
|---|---|
| C=CCC(=S)C#CC | 158 ± 9 |
| C=C=C=C1CC(S)C1 | 192 ± 3 |


**C=C=C(CCC)C(=N)N**

| product | barrier (kJ/mol) |
|---|---|
| CC#CCCC.N#CN | 225 ± 3 |
| C#CC(CCC)=C(N)N | 237 ± 3 |
| C=CC.CC#CC(=N)N | 240 ± 3 |
| CC#CCCC.N=C=N | 267 ± 3 |


**C[C@@]12CC[C@@H]1O2.OCC(F)(Cl)Cl**

| product | barrier (kJ/mol) |
|---|---|
| C[C@@]1(O)CC[C@@H]1OCC(F)(Cl)Cl | 185 ± 4 |


**OC1(CF)CCBNO1**

| product | barrier (kJ/mol) |
|---|---|
| O=C(CF)CCBNO | 193 ± 3 |
| ONBC/C=C(/O)CF | 277 ± 3 |
| ONBC/C=C(\O)CF | 297 ± 3 |
| FCC1=CCBNO1.O | 308 ± 3 |
| NB1CCC(O)(CF)O1 | 318 ± 3 |


**CC[C@@H]1CCC[C@@H](Br)CC1**

| product | barrier (kJ/mol) |
|---|---|
| Br.CCC1CC=CCCC1 | 222 ± 3 |
| CC[C@@H]1CCC[C@@H](CBr)C1 | 260 ± 3 |
| C/C=C/CCC(Br)CCC | 443 ± 3 |


**C=C(CO)C1(C)CC1=N**

| product | barrier (kJ/mol) |
|---|---|
| C=C1NCC(CO)=C1C | 158 ± 9 |
| C=C1COC(=N)C1(C)C | 247 ± 3 |
| C=C=C(C)CC=N.C=O | 285 ± 9 |
| C[C@]1([C@]2(C)CC2=N)CO1 | 296 ± 3 |